Isomers by computed energy, kJ/mol (electronic energies, gas phase; best shapes found; machine-learned potential, ±3 kJ/mol)

CC1=C(C)[C@H](N)[C@H](N=C=O)C1  0
C/C(=C\N)C1(C)CC=NC1=O  48
C/C(=C\N)C(C)/C=C\N=C=O  75
C=C1[C@H](N)OC2=NCC[C@@]12C  76
C[C@]1(C=N)[C@@]2(C)CC=N[C@@]12O  145

---

C[C@H]1C2=NCC[C@@H]1CC2  0
C=CCC/C(=C/C)N=C  21
C=CCC/C(C=C)=N/C  23
C=CCCC1=NCC1C  24
C=C[C@H]1C[C@@]1(CC)N=C  54

---

CC(=O)COCc1ccc(Cl)cc1  0
OC/C=C/OCc1ccc(Cl)cc1  60
OC/C=C\OCc1ccc(Cl)cc1  61
Clc1ccc(COCC2CO2)cc1  114
[CH2-]/[O+]=C\COCc1ccc(Cl)cc1  299

---

C#CCO[Si](C)(C)CC  0
CC1=C[Si](C)(C)COC1  1
C#CCOC[Si](C)(C)C  142

---

C=CCCCOCC(N)=O  0
NC(=O)COCC1CCC1  8
N=C(O)COCC1CCC1  60

---

C[C@H]1C=N[C@@H](C#N)O1  0
CC(=O)C/N=C/C#N  9
CC(C=O)/N=C\C#N  26
C=C/C=N\C(O)C#N  67
[C-]#[N+]C(C#N)OCC  117
C/C=C/N1OC1C#N  244